Calculated barriers (gas phase, electronic energies; relative to separate molecules; closed-shell steps only)

reactant: C=C[C@@]12C[C@@H](CNO1)O2
product: C=CC(=C)ONCC=O
barrier: 42.3 ± 0.7 kcal/mol

reactant: C=C[C@@]12C[C@@H](CNO1)O2
product: C=CCNOC(=O)C=C
barrier: 43.8 ± 0.6 kcal/mol

reactant: C=C[C@@]12C[C@@H](CNO1)O2
product: C=CC1=CC(CNO)O1
barrier: 64.7 ± 0.6 kcal/mol

reactant: C=C[C@@]12C[C@@H](CNO1)O2
product: C=CC1(O)CC=CNO1
barrier: 67.7 ± 0.6 kcal/mol

reactant: C=C[C@@]12C[C@@H](CNO1)O2
product: C=C=C1CC(CNO)O1
barrier: 75.4 ± 0.7 kcal/mol

* * *

reactant: CO[C@@](C)(CO)[C@H](F)CCN
product: C=C[C@@H](F)[C@](C)(CO)OC.N
barrier: 69.3 ± 0.8 kcal/mol

reactant: CO[C@@](C)(CO)[C@H](F)CCN
product: C/C(=C\O)C(F)CCN.CO
barrier: 70.9 ± 0.8 kcal/mol

reactant: CO[C@@](C)(CO)[C@H](F)CCN
product: C=O.CO[C@H](C)[C@H](F)CCN
barrier: 98.7 ± 0.8 kcal/mol

reactant: CO[C@@](C)(CO)[C@H](F)CCN
product: CO.CO/C(C)=C(/F)CCN
barrier: 120.5 ± 0.8 kcal/mol

* * *

reactant: Br[C@@H]1C[C@]12C=NC2
product: C=N/C=C1\CC1Br
barrier: 40.0 ± 0.5 kcal/mol

reactant: Br[C@@H]1C[C@]12C=NC2
product: C=N/C=C1/CC1Br
barrier: 40.1 ± 0.5 kcal/mol

reactant: Br[C@@H]1C[C@]12C=NC2
product: BrCCC1=CN=C1
barrier: 73.2 ± 0.5 kcal/mol

reactant: Br[C@@H]1C[C@]12C=NC2
product: Br.C1=CC12C=NC2
barrier: 74.2 ± 2.1 kcal/mol

reactant: Br[C@@H]1C[C@]12C=NC2
product: CC(Br)C1=CN=C1
barrier: 75.0 ± 0.5 kcal/mol

reactant: Br[C@@H]1C[C@]12C=NC2
product: [C-]#[N+]C[C@@H]1C[C@H]1Br
barrier: 76.8 ± 0.5 kcal/mol

* * *

reactant: CC1CN1SC(=O)OO
product: CC1C[N+]1=S.O=C=O.[OH-]
barrier: 25.7 ± 2.1 kcal/mol

reactant: CC1CN1SC(=O)OO
product: [CH2-]/[N+](=C\C)SC(=O)OO
barrier: 46.0 ± 0.6 kcal/mol

reactant: CC1CN1SC(=O)OO
product: C=CCNSC(=O)OO
barrier: 57.5 ± 0.7 kcal/mol

reactant: CC1CN1SC(=O)OO
product: CC1C=N1.OOC(O)=S
barrier: 60.9 ± 0.6 kcal/mol

* * *

reactant: N=C(Cl)C1=CC1.S=CC#CCl
product: N=C(Cl)[C@@]12C[C@@H]1SC=C=C2Cl
barrier: 5.1 ± 0.8 kcal/mol

reactant: N=C(Cl)C1=CC1.S=CC#CCl
product: ClC1=C=CSC2C/C2=C(\Cl)N1
barrier: 16.7 ± 0.8 kcal/mol

reactant: N=C(Cl)C1=CC1.S=CC#CCl
product: ClC1=C=CSNC1(Cl)C1=CC1
barrier: 21.5 ± 0.8 kcal/mol

* * *

reactant: CC(N)/C(N=S)=N\C#N
product: CC=[NH2+].N#CN=C=N[S-]
barrier: 17.0 ± 2.1 kcal/mol

reactant: CC(N)/C(N=S)=N\C#N
product: CC(N)C12N=S1N2C#N
barrier: 18.3 ± 2.1 kcal/mol

reactant: CC(N)/C(N=S)=N\C#N
product: CC(=[NH2+])/C(N=C=[N-])=N\S
barrier: 22.3 ± 2.1 kcal/mol

reactant: CC(N)/C(N=S)=N\C#N
product: C[C@@H]1N[C@@]1(N=S)N=C=N
barrier: 50.7 ± 2.1 kcal/mol